Lowest calculated barriers found (electronic energies, gas phase; reactants and products apart; ±0.6 kcal/mol)

# Br.CN(C)/C=C\C1CC1

| product | barrier (kcal/mol) | reaction energy (kcal/mol) | kind |
|---|---|---|---|
| CN(C)C(Br)CC1CC1 | -1.2 | -27.9 | addition |
| CN(C)CC(Br)C1CC1 | 30.6 | -20.2 | addition |

* * *

# CBC.O=C=CB(O)O

| product | barrier (kcal/mol) | reaction energy (kcal/mol) | kind |
|---|---|---|---|
| CB(C)C(C=O)B(O)O | 7.8 | -31.6 | addition |
| CB(C)C(=C=O)B(O)O.[H][H] | 17.5 | -12.8 |  |
| C.CBC(=C=O)B(O)O | 24.3 | -20.3 |  |
| CBO/C(C)=C\B(O)O | 26.9 | -43.1 |  |